[R]CC(=O)OC(C)C (loss of propene): calculated barriers for 29 substituents R (gas phase, electronic energies; products apart; lowest routes found)

R = acetoxy: CC(=O)OCC(=O)OC(C)C → C=CC.CC(=O)OCC(=O)O

| R | barrier (eV) | reaction energy (eV) |
|---|---|---|
| benzyl | 2.25 ± 0.02 | 0.84 ± 0.02 |
| oxiranyl | 2.23 ± 0.02 | 0.83 ± 0.02 |
| methoxy | 2.31 ± 0.02 | 0.83 ± 0.02 |
| ethyl | 2.26 ± 0.02 | 0.82 ± 0.02 |
| methylsulfonyl | 2.25 ± 0.03 | 0.90 ± 0.03 |
| methylthio | 2.24 ± 0.03 | 0.85 ± 0.03 |
| cyanomethyl | 2.21 ± 0.03 | 0.85 ± 0.03 |
| amino | 2.26 ± 0.02 | 0.83 ± 0.02 |
| chloromethyl | 2.24 ± 0.03 | 0.84 ± 0.03 |
| isopropenyl | 2.25 ± 0.02 | 0.83 ± 0.02 |
| silyl | 2.22 ± 0.02 | 0.83 ± 0.02 |
| acetoxy | 2.22 ± 0.02 | 0.85 ± 0.02 |
| 2-thienyl | 2.23 ± 0.04 | 0.86 ± 0.04 |
| aminomethyl | 2.32 ± 0.03 | 0.82 ± 0.03 |
| 2-furyl | 2.25 ± 0.02 | 0.83 ± 0.02 |
| hydroxymethyl | 2.37 ± 0.02 | 0.83 ± 0.02 |
| 4-chlorophenyl | 2.23 ± 0.04 | 0.86 ± 0.04 |
| acetyl | 2.21 ± 0.02 | 0.82 ± 0.02 |
| dimethylphosphino | 2.23 ± 0.03 | 0.84 ± 0.03 |
| 4-pyridyl | 2.22 ± 0.04 | 0.86 ± 0.04 |
| phenyl | 2.23 ± 0.02 | 0.85 ± 0.02 |
| cyano | 2.16 ± 0.03 | 0.88 ± 0.03 |
| 2-hydroxyethyl | 2.26 ± 0.02 | 0.79 ± 0.02 |
| trifluoromethoxy | 2.22 ± 0.04 | 0.86 ± 0.04 |
| difluoromethyl | 2.21 ± 0.03 | 0.85 ± 0.03 |
| methyl | 2.24 ± 0.01 | 0.81 ± 0.01 |
| H | 2.21 ± 0.01 | 0.81 ± 0.01 |
| bromo | 2.22 ± 0.02 | 0.87 ± 0.02 |
| chloro | 2.16 ± 0.02 | 0.85 ± 0.02 |